Isomers by computed energy, kcal/mol (gas phase, electronic energies; best shapes found; ±2 kcal/mol)

| isomer | energy |
|---|---|
| C=NCC=C=NPCN=S | 0.0 |
| C#CN(CN=C)P/C=N\S | 5.8 |
| C#CN(CN=C)PCN=S | 18.1 |
| C=C=[N+](CN=C)P/C=N\[S-] | 20.9 |